Calculated start, saddle point and product (electronic energies, gas phase; ±0.8 kcal/mol)

C=NC(N)C(=O)N(N)C(N)=O → C=NC([NH2+]C(N)=O)/C([O-])=N/N ([1,4] shift of a group)

Reactant (Å):
C -2.756 -1.924 0.323
N -2.148 -1.050 1.009
C -0.756 -0.810 0.652
N 0.062 -0.711 1.848
C -0.683 0.527 -0.088
O -1.638 1.252 -0.246
N 0.569 0.955 -0.542
N 0.644 2.285 -1.006
C 1.737 0.174 -0.648
N 2.834 0.892 -0.983
O 1.749 -1.023 -0.450
H -3.790 -2.152 0.558
H -2.288 -2.466 -0.504
H -0.357 -1.582 -0.005
H 0.571 -1.568 2.004
H -0.548 -0.543 2.636
H -0.092 2.397 -1.695
H 0.376 2.886 -0.233
H 3.649 0.361 -1.220
H 2.718 1.838 -1.298

Transition state (Å), 36.6 kcal/mol above it:
C -2.863 -1.253 0.734
N -1.706 -1.016 1.211
C -0.637 -0.914 0.259
N 0.610 -0.647 1.039
C -0.761 0.246 -0.732
O -1.693 0.249 -1.546
N 0.260 1.069 -0.573
N 0.420 2.007 -1.623
C 1.762 -0.359 0.074
N 2.660 0.535 0.624
O 2.012 -1.225 -0.720
H -3.693 -1.298 1.428
H -3.052 -1.386 -0.328
H -0.462 -1.835 -0.297
H 0.854 -1.446 1.623
H 0.434 0.161 1.632
H -0.362 1.881 -2.264
H 0.331 2.933 -1.224
H 3.486 0.582 0.045
H 2.255 1.451 0.746

Product (Å), at +23.3 kcal/mol:
C -2.670 -1.413 0.297
N -1.542 -1.259 0.866
C -0.467 -0.770 0.046
N 0.729 -0.660 0.966
C -0.711 0.642 -0.511
O -1.618 0.794 -1.346
N 0.129 1.514 0.010
N 0.016 2.809 -0.554
C 2.022 -1.070 0.363
N 2.423 -0.176 -0.539
O 2.536 -2.096 0.717
H -3.497 -1.752 0.908
H -2.840 -1.197 -0.755
H -0.215 -1.461 -0.760
H 0.557 -1.222 1.797
H 0.723 0.396 1.124
H -0.883 2.855 -1.034
H 0.006 3.471 0.211
H 3.285 -0.341 -1.026
H 1.872 0.670 -0.671

Bond lengths, start to saddle to product (Å; atoms in order): N7-C9 1.41, 2.17, 3.22; N4-C9 3.13, 1.53, 1.48